Calculated reactions (electronic energies, gas phase; closed-shell steps only; machine-learned potential, ±0.6 kcal/mol)

{"reactant": "CN(C)C(C)(N)CO", "reactions_kcal_mol": [{"product": "C=C(CO)N(C)C.N", "barrier": 70.0, "type": "loss of ammonia"}, {"product": "C.CN(C)C(=N)CO", "barrier": 83.0, "type": "loss of methane"}, {"product": "C=O.CC(N)N(C)C", "barrier": 97.0, "type": "loss of formaldehyde"}]}